Computed reactions and their energies (electronic energies, gas phase; products apart; from a machine-learned potential, ±1.2 kJ/mol)

# CO[C@H]1C=C[C@@H]1O
→ CO/C=C/C=C/O: ΔE = -58 kJ/mol  (ring opening)
→ C=O.OC1C=CC1: ΔE = 49 kJ/mol  (loss of formaldehyde)
→ CO[C@H]1C[C@@H]2O[C@H]12: ΔE = 49 kJ/mol
→ C=CC(C=O)OC: ΔE = -58 kJ/mol
→ COC/C=C\C=O: ΔE = -68 kJ/mol